Lowest calculated barriers found (gas phase, no zero-point energy; reactants and products apart)

reaction, barrier, reaction energy (kcal/mol)
C/N=C1/CC1S.ClC1CC=CN1 -> CN[C@@]1([C@@H]2C=N[C@@H](Cl)C2)C[C@H]1S | 28.5 ± 0.8 | -32.4 ± 0.8
C/N=C1/CC1S.ClC1CC=CN1 -> C/N=C1/C[C@@H]1S[C@@H]1CC[C@@H](Cl)N1 | 29.4 ± 0.8 | -22.4 ± 0.8
C/N=C1/CC1S.ClC1CC=CN1 -> C=N[C@@]1([C@@H]2CN[C@@H](Cl)C2)C[C@H]1S | 32.7 ± 0.8 | -31.8 ± 0.8
C/N=C1/CC1S.ClC1CC=CN1 -> CN(C1=C[C@@H]1S)[C@@H]1CC[C@@H](Cl)N1 | 44.3 ± 0.9 | -10.2 ± 0.8
CCN1C=C(O)N1 -> CC/N=C/C(=N)O | 22.6 ± 0.5 | -52.4 ± 0.5
CCN1C=C(O)N1 -> C=C.OC1C=NN1 | 57.5 ± 0.6 | 15.4 ± 0.5
CCN1C=C(O)N1 -> CCN(N)C=C=O | 59.7 ± 0.5 | -7.8 ± 0.5
C/C(O)=C(\P)Br.NO/C(O)=N/O -> C[C@@]1(O)N[C@]1(P)Br.O=C(O)NO | 29.9 ± 0.9 | -35.0 ± 0.8
C/C(O)=C(\P)Br.NO/C(O)=N/O -> C[C@@](O)([C@H](P)Br)N(O)C(=O)ON | 29.9 ± 0.8 | -24.4 ± 0.8
C/C(O)=C(\P)Br.NO/C(O)=N/O -> C[C@@](O)(O/C(=N\O)ON)[C@@H](P)Br | 32.4 ± 0.8 | -5.6 ± 0.8
C/C(O)=C(\P)Br.NO/C(O)=N/O -> C[C@@](O)(O/N=C(\O)ON)[C@@H](P)Br | 45.6 ± 0.8 | -15.2 ± 0.8
C/C(O)=C(\P)Br.NO/C(O)=N/O -> C[C@@](O)(NO/C(O)=N/O)[C@@H](P)Br | 55.2 ± 0.8 | -14.9 ± 0.8
C#CCC(C)(S)CP -> C=C=C.CC(=S)CP | 44.9 ± 0.6 | 18.5 ± 0.6
C#CCC(C)(S)CP -> C[C@@]1(S)C[C@@H]2CP2C1 | 58.4 ± 2.1 | -36.3 ± 0.6
C#CCC(C)(S)CP -> C#CCC(=C)CP.S | 66.0 ± 0.6 | 21.4 ± 0.6
C#CCC(C)(S)CP -> C=C1CC(C)(CP)S1 | 68.1 ± 0.6 | -18.5 ± 0.6
C#CCC(C)(S)CP -> C#CCC(C)=S.CP | 74.5 ± 0.6 | 20.3 ± 0.6